Computed reactions, easiest found (gas phase, no zero-point energy; reactants and products apart; closed-shell steps only)

product, reaction energy, barrier (kJ/mol)

C[C@@H](Cl)[C@]1(C)OCN(C)S1
C=CC1(C)OCN(C)S1.Cl	+87 ± 3	269 ± 3  (loss of hydrogen chloride)
C=C(SN(C)CO)C(C)Cl	+52 ± 3	301 ± 3
C/C(Cl)=C(/C)SN(C)CO	+40 ± 3	311 ± 3

* * *

C1=NC2ON2S1.N=C1ONN1O
N=C1ON([C@@H]2N[C@@H]3ON3S2)N1O	-76 ± 4	180 ± 4  (addition)
ON1NO/C1=N\[C@@H]1N[C@H]2ON2S1	-55 ± 4	189 ± 4  (addition)

* * *

CN=C=NC#N
N=C=NC1=NC1	+136 ± 2	325 ± 2
C=N/C=N/C#N	+17 ± 2	330 ± 2  ([1,3] hydrogen shift)
C#N.C=NC#N	+60 ± 2	354 ± 2  (loss of hydrogen cyanide)
N#CNC1=NC1	+103 ± 2	380 ± 2

* * *

CC1(Br)CC(=O)N1
Br.CC1=NC(=O)C1	+114 ± 2	142 ± 2  (loss of hydrogen bromide)
Br.CC1=CC(=O)N1	+142 ± 2	168 ± 2  (loss of hydrogen bromide)
Br.CC(=N)C=C=O	+110 ± 2	179 ± 2  (loss of hydrogen bromide)
C=C(C)Br.N=C=O	+52 ± 2	220 ± 2  (retro-[2+2] cycloaddition)
C=C=O.CC(=N)Br	+125 ± 2	232 ± 2  (retro-[2+2] cycloaddition)
CC1(Br)CC(O)=N1	+64 ± 2	269 ± 2  ([1,3] hydrogen shift)
CC1(Br)C=C(O)N1	+130 ± 2	370 ± 2  ([1,3] hydrogen shift)
CC1(Br)CN1C=O	+103 ± 2	412 ± 9

* * *

NC1=NC(=S)CB1
N=C1BCC(=S)N1	-19 ± 2	196 ± 2  ([1,3] hydrogen shift)
NC1=NC(=[SH+])C=[BH-]1	+16 ± 2	207 ± 2  ([1,3] hydrogen shift)
C=C1SC2(N)BN12	+188 ± 2	272 ± 2
N[C@@H]1B[C@@H]2SC2=N1	+254 ± 2	273 ± 2
NC1=[NH+]C(=S)C=[BH-]1	-28 ± 2	292 ± 2  (hydrogen shift)
NC1=BCC(S)=N1	+236 ± 9	341 ± 2  ([1,5] hydrogen shift)
BCC(=S)N=C=N	+120 ± 2	348 ± 9

* * *

CCOC(=S)Br.OC1C=C(Br)C1
Br.CCOC(=S)OC1C=C(Br)C1	-50 ± 4	114 ± 4
CCO[C@@](S)(Br)[C@H]1C(Br)=C[C@H]1O	-58 ± 4	120 ± 4  (addition)
CCO[C@@](S)(Br)O[C@H]1C=C(Br)C1	-32 ± 4	158 ± 4  (addition)
CCO[C@@H](Br)S[C@@]1(Br)C=C(O)C1	-72 ± 4	164 ± 4  (addition)